Loss of hydrogen sulfide, calculated (electronic energies, gas phase; products apart; closed-shell steps only; from a machine-learned potential)

(reaction energy, barrier; kcal/mol)
CN[C@@]1(S)O[C@@H]1CO>>C/N=C1\OC1CO.S  18.9 ± 0.6  37.6 ± 0.6
CCCN1SCN=NC1S>>CCCN1C=NN=CS1.S  4.5 ± 0.7  47.0 ± 0.7
NCC(NCS)=C(Cl)Cl>>C=NC(CN)=C(Cl)Cl.S  20.7 ± 0.6  48.3 ± 0.7
CCOC(=O)C(S)(CC)CN>>C/C=C(\CN)C(=O)OCC.S  18.9 ± 0.8  68.3 ± 2.2
C=C(CC(C)S)N=N>>C=CCC(=C)N=N.S  22.3 ± 0.6  72.3 ± 0.6
C[C@@H]1[C@@H]2C=CO[C@@]1(S)OC2>>CC1=C2OC=CC1CO2.S  76.3 ± 0.7  97.9 ± 0.8